Isomers by computed energy, kJ/mol (gas phase, electronic energies; best shapes found; machine-learned potential, ±1.8 kJ/mol)

C=NC(=N)CF  0
CN=C=NCF  1
CNC1=NC1F  63
CN1C(=N)C1F  101
CN1N=C1CF  212

C/N=C(\C)CCC#N  0
C/N=C(\C)C(C)C#N  7
CN[C@]1(C)C[C@H]1C#N  57
C=C(CC=C=N)NC  130